Partners for NC(=O)C1=CC(=O)C=CC1=O: lowest computed barriers found (electronic energies, gas phase; relative to separate molecules; ±4 kJ/mol)

| partner | products | barrier (kJ/mol) | reaction energy (kJ/mol) |
|---|---|---|---|
| hydrogen chloride | N/C(O)=C1\C(=O)C=CC(=O)C1Cl | 24 | -16 |
| hydroxylamine | NC(=O)C1(NO)CC(=O)C=CC1=O | 165 | -61 |
| formonitrile oxide | NC(=O)C1=CC(=O)C=CC12OC=NO2 | 67 | -104 |
| water | N/C(O)=C1\C(=O)C=CC(=O)C1O | 80 | -22 |
| nitrone | CN(O)CC1=CC(=O)C=C(C(N)=O)C1=O | 145 | -97 |